Substituent effects on [R]C1=CCC1 with hydrogen fluoride (addition), computed (gas phase, electronic energies; relative to separate molecules; lowest routes found; ±3 kJ/mol)

R = hydroxymethyl: F.OCC1=CCC1 → OC[C@@H]1CC[C@H]1F

| R | barrier (kJ/mol) | reaction energy (kJ/mol) |
|---|---|---|
| trimethylsilyl | 180 | -69 |
| silyl | 185 | -69 |
| 2-oxopropyl | 190 | -78 |
| dimethylphosphino | 191 | -72 |
| carboxymethyl | 192 | -79 |
| methoxycarbonyl | 192 | -76 |
| carboxy | 192 | -74 |
| formyl | 193 | -66 |
| methylsulfonyl | 196 | -92 |
| tert-butyl | 197 | -72 |
| hydroxymethyl | 198 | -80 |
| benzyl | 199 | -75 |
| propargyl | 199 | -79 |
| cyclobutyl | 203 | -73 |
| mercapto | 204 | -70 |
| 4-chlorophenyl | 205 | -61 |
| trifluoromethoxy | 221 | -77 |
| dimethylamino | 223 | -57 |
| fluoro | 226 | -77 |